Easiest reactions found, calculated (electronic energies, gas phase; reactants and products apart; closed-shell steps only)

Reactions of CC1C(=O)CP1Cl
* C=PCl.CC=C=O, reaction energy 37.7 ± 0.5 kcal/mol, barrier 51.1 ± 0.5 kcal/mol  (retro-[2+2] cycloaddition)
* C/C=P/Cl.C=C=O, reaction energy 34.6 ± 0.5 kcal/mol, barrier 52.4 ± 0.5 kcal/mol  (retro-[2+2] cycloaddition)
* CC1=PCC1=O.Cl, reaction energy 32.5 ± 0.5 kcal/mol, barrier 56.9 ± 0.5 kcal/mol  (loss of hydrogen chloride)
* CC1P=CC1=O.Cl, reaction energy 36.6 ± 0.5 kcal/mol, barrier 59.3 ± 0.5 kcal/mol  (loss of hydrogen chloride)
* CC1C(O)=CP1Cl, reaction energy 8.6 ± 0.5 kcal/mol, barrier 69.7 ± 0.5 kcal/mol  ([1,3] hydrogen shift)
* CC1=C(O)CP1Cl, reaction energy 6.6 ± 0.5 kcal/mol, barrier 75.0 ± 0.5 kcal/mol  ([1,3] hydrogen shift)

Reactions of C/C(CN)=N\O.C[C@@H]1O[C@H]1N
* C/C(CN)=N\O[C@@H](C)[C@H](N)O, reaction energy -29.7 ± 0.8 kcal/mol, barrier 44.6 ± 0.8 kcal/mol
* C/C(C=N)=N\O.CCC(N)O, reaction energy -17.7 ± 0.8 kcal/mol, barrier 59.7 ± 0.8 kcal/mol

Reactions of CC(C)N(N)/C=C(\N)F
* CC(C)/N=C/C(=N)F.N, reaction energy -22.0 ± 0.6 kcal/mol, barrier 30.5 ± 0.7 kcal/mol  (loss of ammonia)
* C=CC.N/N=C\C(N)F, reaction energy 9.3 ± 0.6 kcal/mol, barrier 56.0 ± 0.6 kcal/mol  (loss of propene)
* CC(C)N(N)C=C=N.F, reaction energy 21.9 ± 0.6 kcal/mol, barrier 59.9 ± 0.7 kcal/mol  (loss of hydrogen fluoride)

Reactions of ClN1[C]N[C]1.FC1=C(CS)P1
* FC1=C(CS)P1.[C-]#[N+]/C=N/Cl, reaction energy -79.2 ± 0.8 kcal/mol, barrier 36.9 ± 0.8 kcal/mol

Reactions of N=C1NN(N)C1=O
* N=C=N.NN=C=O, reaction energy -12.8 ± 0.5 kcal/mol, barrier 35.3 ± 0.5 kcal/mol  (retro-[2+2] cycloaddition)
* N.N=C1N=NC1=O, reaction energy 6.8 ± 0.5 kcal/mol, barrier 48.3 ± 0.5 kcal/mol  (loss of ammonia)
* N=NNC(N)=C=O, reaction energy 6.6 ± 0.5 kcal/mol, barrier 51.6 ± 0.5 kcal/mol
* N=C1NN2NC12O, reaction energy 22.8 ± 0.5 kcal/mol, barrier 71.0 ± 0.5 kcal/mol
* N#CC(=O)N(N)N, reaction energy -14.9 ± 0.5 kcal/mol, barrier 73.4 ± 0.5 kcal/mol

Reactions of C=C(C(C)N)N(CC)OC
* C=C(C(C)N)[N+](C)([O-])CC, reaction energy 13.5 ± 0.7 kcal/mol, barrier 70.6 ± 0.7 kcal/mol  ([1,2] shift of a group)
* C=C.C=C(NOC)C(C)N, reaction energy 21.4 ± 0.7 kcal/mol, barrier 80.0 ± 0.7 kcal/mol  (loss of ethylene)
* C=C(C(C)N)N(C)COC, reaction energy -26.2 ± 0.7 kcal/mol, barrier 90.2 ± 0.8 kcal/mol

Reactions of CCC(N)CCC1=NN1
* CCC1CC/C(=N/[NH-])[NH2+]1, reaction energy 15.1 ± 0.6 kcal/mol, barrier 51.5 ± 0.6 kcal/mol
* C[C@@H]1NC(=N)CC[C@@H]1N, reaction energy -65.2 ± 0.6 kcal/mol, barrier 54.1 ± 2.2 kcal/mol
* [C-]#[N+]NCCC(N)CC, reaction energy -5.8 ± 0.6 kcal/mol, barrier 78.4 ± 0.6 kcal/mol
* CC.N=CCCC1=NN1, reaction energy 19.9 ± 0.6 kcal/mol, barrier 104.4 ± 0.6 kcal/mol  (loss of ethane)

Reactions of NN1C=CCNC1
* C=C/C=N/N.C=N, reaction energy 23.2 ± 0.5 kcal/mol, barrier 47.9 ± 0.5 kcal/mol  (retro-[4+2] cycloaddition)
* C=[NH+]C/C=C\[N-]N, reaction energy 56.0 ± 2.1 kcal/mol, barrier 58.0 ± 2.1 kcal/mol  (ring opening)
* C=NCC/C=N/N, reaction energy 5.8 ± 0.5 kcal/mol, barrier 59.5 ± 0.5 kcal/mol
* N=[N+]1[CH-]CCNC1, reaction energy 15.2 ± 0.5 kcal/mol, barrier 75.7 ± 0.5 kcal/mol  ([1,4] hydrogen shift)
* C=CCN(N)C=N, reaction energy 2.5 ± 0.5 kcal/mol, barrier 83.6 ± 0.6 kcal/mol

Reactions of C=C[C@@H](NC)[C@@H](N)O
* C=CC(C=O)NC.N, reaction energy 12.6 ± 0.6 kcal/mol, barrier 41.3 ± 0.6 kcal/mol  (loss of ammonia)
* C/C=C/NC.N=CO, reaction energy 9.0 ± 0.6 kcal/mol, barrier 53.9 ± 0.6 kcal/mol
* C/C=C\NC.N=CO, reaction energy 8.7 ± 0.6 kcal/mol, barrier 54.9 ± 0.6 kcal/mol
* C/C=C/C(N)O.C=N, reaction energy 17.1 ± 0.6 kcal/mol, barrier 56.8 ± 0.6 kcal/mol
* C=CC(C=N)NC.O, reaction energy 15.6 ± 0.6 kcal/mol, barrier 59.8 ± 0.6 kcal/mol  (loss of water)
* C=C/C(=C\N)NC.O, reaction energy 11.4 ± 0.6 kcal/mol, barrier 62.3 ± 0.6 kcal/mol  (loss of water)
* C=C/C(=C/O)NC.N, reaction energy 11.1 ± 0.6 kcal/mol, barrier 68.3 ± 0.6 kcal/mol  (loss of ammonia)

Reactions of C[Si@@H]1O[C@H]1CN
* C[SiH](O)/C=C/N, reaction energy -39.1 ± 0.4 kcal/mol, barrier 44.6 ± 0.4 kcal/mol
* C[SiH2]C(=O)CN, reaction energy 4.9 ± 0.4 kcal/mol, barrier 60.4 ± 0.4 kcal/mol
* C[Si-]1[OH+]C1CN, reaction energy 32.0 ± 0.4 kcal/mol, barrier 61.2 ± 0.5 kcal/mol  ([1,2] hydrogen shift)
* C[SiH]1O[C-]1C[NH3+], reaction energy 61.6 ± 0.5 kcal/mol, barrier 68.0 ± 0.4 kcal/mol  ([1,3] hydrogen shift)
* C=[SiH]C(O)CN, reaction energy 37.9 ± 0.4 kcal/mol, barrier 68.2 ± 0.4 kcal/mol

Reactions of NC[C@@](F)(/C=N/S)[C@H](O)NN
* NC[C@@]1(F)[C@H](NS)NN[C@H]1O, reaction energy -11.1 ± 0.8 kcal/mol, barrier 50.0 ± 0.8 kcal/mol
* C=N.NNC(O)/C(F)=C\NS, reaction energy 32.7 ± 0.8 kcal/mol, barrier 50.6 ± 0.8 kcal/mol
* NC[C@@](F)(C#[N+][S-])[C@H](O)NN.[H][H], reaction energy 37.0 ± 0.8 kcal/mol, barrier 59.6 ± 0.8 kcal/mol  (loss of hydrogen)
* NCC(F)(/C=N\N)/C=N/S.O, reaction energy 7.9 ± 0.8 kcal/mol, barrier 59.7 ± 0.8 kcal/mol  (loss of water)
* F.NCC(/C=N/S)=C(\O)NN, reaction energy -1.9 ± 0.8 kcal/mol, barrier 62.8 ± 0.8 kcal/mol  (loss of hydrogen fluoride)

Reactions of CCCN(NC)C(F)=C=S
* CCC[N+](=N/C)/C(F)=C/[S-], reaction energy -5.3 ± 0.7 kcal/mol, barrier 28.8 ± 0.7 kcal/mol  ([1,4] hydrogen shift)
* C=N.CCC/N=C(\F)C=S, reaction energy -23.2 ± 0.7 kcal/mol, barrier 36.4 ± 0.7 kcal/mol
* CCC/N=C(\F)[C]SNC, reaction energy -3.8 ± 0.7 kcal/mol, barrier 42.2 ± 2.1 kcal/mol  ([1,4] shift of a group)
* C=CC.CN/N=C(/F)C=S, reaction energy 0.5 ± 0.7 kcal/mol, barrier 52.2 ± 0.7 kcal/mol  (loss of propene)